Dissociation: 9 computed examples (gas phase, no zero-point energy; products in contact)

(barrier, reaction energy; kJ/mol)
N=C=C(N)OO>>[NH+]#CC(N)=O.[OH-]  15 ± 2  -39 ± 9
CCNC(Br)C#CO>>CCNC=C=C=[OH+].[Br-]  52 ± 2  8 ± 3
C=C(C)CC([O-])(F)F>>C=C(C)CC(=O)F.[F-]  62 ± 2  31 ± 2
CN[C@]1(Br)CP(C)[C@@H](S)N=N1>>CNC1=[N+]=NC(S)P(C)C1.[Br-]  62 ± 4  -9 ± 4
CNC(Cl)C(C)(C)CN>>C/[NH+]=C/C(C)(C)CN.[Cl-]  81 ± 3  33 ± 3
CS[C@H](NOO)[C@H](O)F>>CS[C@H]([NH+]=O)[C@H](O)F.[OH-]  85 ± 9  52 ± 9
CNC(=O)C(N)Br>>CNC(=O)C=[NH2+].[Br-]  95 ± 2  47 ± 2
CON=C=C=NO>>C[O-].N#CC#[N+]O  97 ± 9  90 ± 9
NCC(=O)NCOC(F)(F)F>>C=[NH+]C(=O)CN.[O-]C(F)(F)F  166 ± 3  140 ± 3